Calculated reactions, lowest barriers found (gas phase, electronic energies; products apart; closed-shell steps only)

reaction, barrier, reaction energy (eV)
C=CCCOCC1CO1>>C=CCCOC/C=[O+]\[CH2-]  2.63 ± 0.09  +1.88 ± 0.02
C=CCCOCC1CO1>>C=CCCOCC(C)=O  2.68 ± 0.09  -1.24 ± 0.02
C=CCCOCC1CO1>>C=CCCO/C=C/CO  2.79 ± 0.02  -0.60 ± 0.02
C=CCCOCC1CO1>>C=CCCO/C=C\CO  2.95 ± 0.02  -0.58 ± 0.02
C=CCCOCC1CO1>>C=CCCC1CO1.C=O  3.69 ± 0.02  +0.42 ± 0.02
C=CCCOCC1CO1>>C1CCC2(COC1)CO2  4.31 ± 0.02  -1.01 ± 0.02
C=CCCOCC1CO1>>C=C[C@@H](C)OC[C@H]1CO1  4.34 ± 0.02  -0.12 ± 0.02
O=C(O)CCOCBr>>Br.O=C1CCOCO1  1.99 ± 0.03  +0.62 ± 0.03
O=C(O)CCOCBr>>C=CC(=O)O.OCBr  2.86 ± 0.02  +0.74 ± 0.02
O=C(O)CCOCBr>>C=O.O=C(O)CCBr  3.15 ± 0.03  +0.57 ± 0.02
O=C(O)CCOCBr>>OC(O)=CCOCBr  3.36 ± 0.02  +1.12 ± 0.02
O=C(O)CCOCBr>>CCOCBr.O=C=O  3.38 ± 0.02  -0.23 ± 0.02
O=C(O)CCOCBr>>OC1(O)CCOC1Br  3.52 ± 0.02  +0.35 ± 0.02
O=C(O)CCOCBr>>O.O=C=CCOCBr  3.53 ± 0.02  +1.62 ± 0.02
O=C(O)CCOCBr>>CCC(=O)O.O=CBr  3.79 ± 0.03  +0.07 ± 0.02